Lowest calculated barriers found (electronic energies, gas phase; products apart; machine-learned potential)

Start: ClCN1CC1c1ccco1
* Cl/C=N\C/C=C1\CC=CO1, barrier 155 ± 3 kJ/mol   ΔE = -4 ± 3 kJ/mol
* C=NCC(Cl)c1ccco1, barrier 185 ± 3 kJ/mol   ΔE = -48 ± 3 kJ/mol
* CC(/N=C/Cl)c1ccco1, barrier 291 ± 9 kJ/mol   ΔE = -68 ± 3 kJ/mol
* ClC/N=C/C=C1\CC=CO1, barrier 308 ± 9 kJ/mol   ΔE = -26 ± 3 kJ/mol

Start: O=CC1CN1C(=O)O
* O=C=O.O=CC1CN1, barrier 158 ± 2 kJ/mol   ΔE = -23 ± 2 kJ/mol
* O=C1O[C@@H](O)[C@@H]2CN12, barrier 208 ± 3 kJ/mol   ΔE = -5 ± 2 kJ/mol
* O=C=CCN=C(O)O, barrier 237 ± 2 kJ/mol   ΔE = 7 ± 2 kJ/mol

Start: CC(BC=N)PO
* C=C[BH-](C=N)[PH2]=[OH+], barrier 162 ± 2 kJ/mol   ΔE = -16 ± 2 kJ/mol